Calculated reaction energies (gas phase, electronic energies; relative to the pair in contact; products in contact)

# C=[N+]([O-])[O-].COP(=O)(OC)OCCC#N
* COP([O-])(C[N+](=O)[O-])(OC)OCCC#N, ΔE = +15.2 ± 1.1 kcal/mol  (addition)
* O=N[O-].[CH2-][O+](C)P(=O)(OC)OCCC#N, ΔE = +65.6 ± 1.1 kcal/mol  (substitution at carbon)

---

# C=[N+]([O-])[O-].N#CCCN=C=S
* C=[N+]([O-])O/C([S-])=N\CCC#N, ΔE = +5.1 ± 0.8 kcal/mol  (addition)
* C=[N+]([O-])OCCN=C=S.[C-]#N, ΔE = +30.1 ± 0.8 kcal/mol  (substitution at carbon)
* C=N[O-].N#CCCN=C=S=O, ΔE = +46.8 ± 2.1 kcal/mol  (substitution at oxygen)

---

# C=[N+]([O-])[O-].O=C(F)CC(F)(F)F
* C[N+](=O)[O-].[O-]/C(F)=C/C(F)(F)F, ΔE = -8.8 ± 0.8 kcal/mol  (hydrogen transfer between molecules)
* O=NCOC([O-])(F)CC(F)(F)F, ΔE = -15.4 ± 0.9 kcal/mol
* O=[N+]([O-])CCC([O-])(F)C(F)(F)F, ΔE = -11.3 ± 0.8 kcal/mol
* C=[N+]([O-])OCC([O-])(F)C(F)(F)F, ΔE = +20.9 ± 0.8 kcal/mol